Computed reactions, easiest found (gas phase, electronic energies; relative to separate molecules; machine-learned potential, ±0.8 kcal/mol)

Reactions of C=C(F)C(C)Cl.N=C1CCOS1
1. C/C(Cl)=C(\F)CC1(N)CCOS1; activation energy 38 kcal/mol; energy change -16 kcal/mol
2. C[C@@H](Cl)[C@H](F)CNC1=CCOS1; activation energy 44 kcal/mol; energy change -11 kcal/mol